Computed barriers for different R in [R]CC=C=O with vinyl alcohol (addition) (electronic energies, gas phase; relative to separate molecules; lowest routes found)

R = hydroxymethyl: C=CO.O=C=CCCO → CC(O)OC#CCCO

R,barrier / kJ/mol,reaction energy / kJ/mol
dimethylphosphino,169 ± 3,21 ± 3
aminomethyl,169 ± 3,12 ± 3
fluoro,171 ± 2,38 ± 2
hydroxymethyl,171 ± 2,24 ± 2
acetyl,178 ± 2,20 ± 2
hydroxy,181 ± 1,34 ± 1